Computed activation energies (electronic energies, gas phase; relative to separate molecules; closed-shell steps only)

# CCSN(P)C(C)O

| product | barrier (eV) | kind |
|---|---|---|
| CC=O.CCSNP | 2.16 ± 0.02 | loss of acetaldehyde |
| C=CN(P)SCC.O | 2.63 ± 0.02 | loss of water |
| CC(O)NP.CC=S | 2.67 ± 0.02 |  |
| C=CO.CCSNP | 3.22 ± 0.02 |  |
| C=C.CC(O)N(P)S | 3.64 ± 0.02 | loss of ethylene |

---

# CN(C)C(C)(CN)/N=C/CN

| product | barrier (eV) | kind |
|---|---|---|
| C/C(=[NH+]/[CH-]CN)N(C)C.C=N | 2.94 ± 0.03 |  |
| CN1C[C@@H](CN)N[C@]1(C)CN | 3.13 ± 0.09 |  |

---

# C/C(N)=C(\O)P.CC(=S)P(C)C

| product | barrier (eV) | kind |
|---|---|---|
| C[C@@H](S[C@@](C)(N)C(=O)P)P(C)C | 0.45 ± 0.04 | addition |
| C[C@@H](S[C@](C)(N)C(=O)P)P(C)C | 0.52 ± 0.04 | addition |

---

# O=C=C=C([SiH3])C(=O)S

| product | barrier (eV) | kind |
|---|---|---|
| O=C(S)C#C[SiH3].[C-]#[O+] | 1.71 ± 0.02 | loss of carbon monoxide |
| O=C=C=C[SiH3].O=C=S | 2.05 ± 0.03 |  |
| [O-]C#CC(=[SiH2])C(O)=[SH+] | 2.31 ± 0.09 | [1,4] hydrogen shift |

---

# C[C@@H]1[C@@H]2NO[C@H]12

| product | barrier (eV) | kind |
|---|---|---|
| CC(C=N)C=O | 1.22 ± 0.09 |  |

---

# CO[C@@](C)(CO)[C@@H](C)CN

| product | barrier (eV) | kind |
|---|---|---|
| C/C(=C/O)C(C)CN.CO | 2.96 ± 0.03 | loss of methanol |
| C/C(=C\O)C(C)CN.CO | 3.10 ± 0.03 | loss of methanol |
| C=C(C)C(C)(CO)OC.N | 3.36 ± 0.03 | loss of ammonia |
| C=O.CO[C@H](C)[C@@H](C)CN | 4.48 ± 0.03 | loss of formaldehyde |

---

# C=C(CS)C(S)Cl

| product | barrier (eV) | kind |
|---|---|---|
| C=C(C=S)CS.Cl | 1.63 ± 0.02 | loss of hydrogen chloride |
| S/C=C(\CS)CCl | 1.89 ± 0.02 | [1,3] shift of a group |
| SC[C@@]1(Cl)C[C@H]1S | 2.21 ± 0.03 |  |
| C[C@@]1(CS)S[C@@H]1Cl | 2.24 ± 0.02 |  |
| C[C@@]1([C@@H](S)Cl)CS1 | 2.33 ± 0.02 |  |

---

# CCC(/C=C/[SiH3])=N/CO

| product | barrier (eV) | kind |
|---|---|---|
| C=N/C(=C\C(O)[SiH3])CC | 2.09 ± 0.03 | [1,5] shift of a group |
| C=C[SiH3].C=O.CCC#N | 3.07 ± 0.03 |  |